Loss of hydrogen, calculated (gas phase, electronic energies; closed-shell steps only; machine-learned potential)

(barrier; kJ/mol)
BOC1COC(NC)=C1O>>CNC1=C2OBOC2CO1.[H][H]  157 ± 3
CC(C)([C@H](O)F)[C@@H](O)[SiH3]>>CC1(C)[C@@H](F)O[SiH2][C@@H]1O.[H][H]  182 ± 3
CC(C)(P)C([SiH3])CO>>CC1(C)POCC1[SiH3].[H][H]  271 ± 2
C=C(O)[SiH](C)OC=O>>C=C1O[Si]1(C)OC=O.[H][H]  297 ± 2
CC#CCCCl>>C=C=C=CCCl.[H][H]  374 ± 2
[SiH3]CCCl>>ClC1C[SiH2]1.[H][H]  406 ± 1